Loss of methylamine: 6 computed examples (gas phase, electronic energies; products apart; closed-shell steps only; machine-learned potential)

barrier, reaction energy in kJ/mol
- C=C(CC)C(C)(O)NC → C=C(CC)C(C)=O.CN: 158 ± 3, 30 ± 3
- CNC(N)(N)O → CN.N=C(N)O: 227 ± 2, 28 ± 2
- C=C(C=N)[C@H](C[C@H](C)F)NC → C=C(C=N)/C=C/C(C)F.CN: 293 ± 3, 78 ± 3
- CCNCCCNC → C=CCNCC.CN: 301 ± 2, 78 ± 2
- C=C(CC)C(C)(O)NC → C=C(O)C(=C)CC.CN: 317 ± 3, 78 ± 3
- NBCN → B=N.CN: 351 ± 1, 143 ± 1